Computed reactant, transition state and product (gas phase, electronic energies; ±0.5 kcal/mol)

C=CC(F)(S)Cl → C=CC(F)=S.Cl (loss of hydrogen chloride)

Reactant (Å):
C -1.25 1.01 -0.52
C -0.08 0.38 -0.53
C 0.25 -0.73 0.42
F -0.80 -0.99 1.24
S 1.63 -0.34 1.53
Cl 0.57 -2.21 -0.53
H -1.44 1.81 -1.22
H -2.03 0.75 0.18
H 0.71 0.63 -1.22
H 2.52 -0.22 0.54

Transition state (Å), 37 kcal/mol above it:
C -1.37 0.84 -0.62
C -0.10 0.50 -0.35
C 0.22 -0.29 0.81
F -0.79 -0.68 1.53
S 1.73 -0.35 1.59
Cl 1.30 -1.91 -0.96
H -1.60 1.49 -1.46
H -2.20 0.48 -0.02
H 0.73 0.84 -0.94
H 2.19 -0.82 0.32

Product (Å), at -2 kcal/mol:
C -1.64 0.64 -0.44
C -0.41 0.19 -0.18
C 0.08 -0.01 1.18
F -0.82 0.31 2.11
S 1.53 -0.56 1.62
Cl 2.86 -1.11 -1.77
H -1.96 0.77 -1.46
H -2.33 0.87 0.35
H 0.29 -0.05 -0.97
H 2.52 -0.95 -0.54

Changing bonds at start, saddle and product (Å; atoms numbered as listed): C3–Cl6 1.79, 2.63, 4.20; S5–H10 1.34, 1.43, 2.41; Cl6–H10 2.99, 1.90, 1.29


CC1C[Br+]1 → C[CH+]CBr (ring opening)

Reactant (Å):
C -0.52 0.79 -0.86
C -0.20 0.23 0.48
C 0.83 -0.77 0.68
Br -0.94 -1.70 0.79
H 0.09 1.69 -0.96
H -1.56 1.08 -0.93
H -0.25 0.10 -1.66
H -0.52 0.77 1.36
H 1.36 -1.15 -0.18
H 1.31 -0.86 1.64

Transition state (Å), 18 kcal/mol above it:
C -0.53 0.81 -0.83
C 0.13 0.45 0.39
C 0.57 -0.89 0.74
Br -0.82 -2.16 0.33
H -0.21 1.80 -1.17
H -1.57 1.00 -0.49
H -0.55 0.04 -1.59
H 0.29 1.24 1.11
H 1.41 -1.12 0.07
H 0.87 -0.99 1.78

Product (Å), at 16 kcal/mol:
C -0.61 0.84 -0.80
C 0.27 0.45 0.26
C 0.48 -0.89 0.74
Br -0.65 -2.26 0.07
H -0.41 1.82 -1.22
H -1.55 0.93 -0.20
H -0.83 0.04 -1.51
H 0.82 1.23 0.79
H 1.52 -1.07 0.40
H 0.55 -0.92 1.83

Changing bonds at start, saddle and product (Å; atoms numbered as listed): C2–Br4 2.09, 2.78, 2.87


C=C1O[C@@H](S)[C@H](C)[C@@H](N)C1=C → C=C(C(C)=O)[C@H](N)[C@@H](C)C=S

Reactant (Å):
C -1.37 -1.75 1.58
C -0.77 -0.72 0.99
O 0.17 -0.00 1.71
C 1.38 0.24 1.02
S 2.41 -1.29 0.99
C 1.16 0.93 -0.32
C 0.68 2.36 -0.06
C 0.15 0.20 -1.21
N 0.80 -0.89 -1.94
C -1.04 -0.23 -0.38
C -2.29 -0.14 -0.84
H -1.12 -2.02 2.60
H -2.14 -2.31 1.07
H 1.94 0.91 1.67
H 1.37 -2.13 0.88
H 2.11 0.95 -0.85
H -0.29 2.36 0.43
H 1.39 2.90 0.57
H 0.59 2.91 -1.00
H -0.22 0.90 -1.95
H 1.34 -1.48 -1.32
H 0.10 -1.47 -2.39
H -2.48 0.23 -1.84
H -3.14 -0.43 -0.25

Transition state (Å), 31 kcal/mol above it:
C -0.84 -1.93 1.48
C -0.79 -0.60 1.03
O -0.05 0.22 1.71
C 1.45 0.25 0.98
S 2.10 -1.36 0.99
C 1.16 0.98 -0.32
C 0.76 2.43 -0.05
C 0.11 0.28 -1.19
N 0.73 -0.79 -1.97
C -1.08 -0.22 -0.36
C -2.32 -0.32 -0.86
H -0.77 -2.08 2.56
H -1.43 -2.64 0.93
H 1.92 0.89 1.72
H 0.40 -2.02 1.17
H 2.09 0.97 -0.90
H -0.20 2.48 0.46
H 1.50 2.92 0.59
H 0.69 2.98 -0.98
H -0.29 1.01 -1.89
H 1.23 -1.42 -1.36
H 0.02 -1.32 -2.46
H -2.54 0.01 -1.86
H -3.13 -0.72 -0.26

Product (Å), at -3 kcal/mol:
C -2.11 -1.41 1.57
C -0.77 -1.15 0.92
O 0.25 -1.55 1.44
C 2.01 0.67 0.88
S 3.56 0.43 1.24
C 1.48 0.95 -0.49
C 0.72 2.27 -0.48
C 0.61 -0.19 -1.08
N 1.43 -1.39 -1.25
C -0.73 -0.41 -0.38
C -1.86 0.01 -0.95
H -1.94 -1.93 2.50
H -2.63 -0.47 1.77
H 1.27 0.67 1.68
H -2.75 -2.01 0.92
H 2.33 1.02 -1.16
H -0.10 2.26 0.24
H 1.39 3.09 -0.22
H 0.30 2.48 -1.46
H 0.36 0.16 -2.08
H 1.68 -1.76 -0.34
H 0.90 -2.11 -1.72
H -1.84 0.53 -1.90
H -2.83 -0.14 -0.50

Bond lengths, start to saddle to product (Å; atoms in order): O3–C4 1.41, 1.67, 2.89; S5–H15 1.34, 1.83, 6.78; C1–H15 2.85, 1.28, 1.09